Easiest reactions found, calculated (gas phase, no zero-point energy; relative to separate molecules; products apart, ions in contact)

Reactant: ClC/C=C\c1ccc(Cl)cc1.P
Product: PC1C=C(Cl)C=C/C1=C/CCCl
Reaction energy: +3.5 ± 0.8 kcal/mol
Barrier: 36.9 ± 2.2 kcal/mol

Reactant: ClC/C=C\c1ccc(Cl)cc1.P
Product: PC(CCl)Cc1ccc(Cl)cc1
Reaction energy: -25.2 ± 0.8 kcal/mol
Barrier: 48.7 ± 0.8 kcal/mol

Reactant: NC1CSC/C1=N\C#CS
Product: NC1CSCC1=[N+]=C=C[S-]
Reaction energy: +7.7 ± 0.8 kcal/mol
Barrier: 44.6 ± 0.7 kcal/mol

Reactant: C=CCCl.[SiH4]
Product: [SiH3]CCCCl
Reaction energy: -31.7 ± 0.3 kcal/mol
Barrier: 49.9 ± 0.4 kcal/mol

Reactant: C=CCCl.[SiH4]
Product: CC([SiH3])CCl
Reaction energy: -31.1 ± 0.3 kcal/mol
Barrier: 52.2 ± 0.4 kcal/mol

Reactant: C=CCCl.[SiH4]
Product: C=CC.[SiH3]Cl
Reaction energy: -37.2 ± 0.3 kcal/mol
Barrier: 62.4 ± 0.4 kcal/mol

Reactant: C=CCCl.[SiH4]
Product: C=CC([SiH3])Cl.[H][H]
Reaction energy: +6.5 ± 0.3 kcal/mol
Barrier: 75.4 ± 0.3 kcal/mol

Reactant: C=CCCl.[SiH4]
Product: C=C([SiH3])CCl.[H][H]
Reaction energy: +5.2 ± 0.3 kcal/mol
Barrier: 77.0 ± 0.4 kcal/mol

Reactant: C=CCCl.[SiH4]
Product: [H][H].[SiH3]/C=C\CCl
Reaction energy: +5.8 ± 0.3 kcal/mol
Barrier: 77.4 ± 0.3 kcal/mol

Reactant: ClC1COCNN1
Product: C1=NNCOC1.Cl
Reaction energy: +14.0 ± 0.5 kcal/mol
Barrier: 26.5 ± 0.5 kcal/mol

Reactant: ClC1COCNN1
Product: C1=COCNN1.Cl
Reaction energy: +17.1 ± 0.5 kcal/mol
Barrier: 42.8 ± 0.5 kcal/mol

Reactant: ClC1COCNN1
Product: ClCC1NNCO1
Reaction energy: +1.4 ± 0.5 kcal/mol
Barrier: 65.7 ± 0.5 kcal/mol

Reactant: ClC1COCNN1
Product: C=NNC(Cl)CO
Reaction energy: +6.5 ± 0.5 kcal/mol
Barrier: 68.2 ± 0.5 kcal/mol

Reactant: ClC1COCNN1
Product: N=CCOC=[NH2+].[Cl-]
Reaction energy: -8.5 ± 0.5 kcal/mol
Barrier: 78.8 ± 0.5 kcal/mol

Reactant: [SiH3]/C=C\CCl.[SiH4]
Product: [SiH3]C([SiH3])CCCl
Reaction energy: -32.5 ± 0.4 kcal/mol
Barrier: 47.7 ± 0.4 kcal/mol

Reactant: [SiH3]/C=C\CCl.[SiH4]
Product: [SiH3]CC([SiH3])CCl
Reaction energy: -29.5 ± 0.4 kcal/mol
Barrier: 51.6 ± 0.5 kcal/mol

Reactant: S.S/C=C\CCl
Product: SC(S)CCCl
Reaction energy: -20.3 ± 0.4 kcal/mol
Barrier: 46.8 ± 2.0 kcal/mol

Reactant: S.S/C=C\CCl
Product: SCC(S)CCl
Reaction energy: -20.7 ± 0.4 kcal/mol
Barrier: 51.6 ± 0.4 kcal/mol

Reactant: CBC.S/C=C/CCl
Product: CB(C)C(CS)CCl
Reaction energy: -32.5 ± 0.6 kcal/mol
Barrier: 5.2 ± 0.6 kcal/mol

Reactant: CBC.S/C=C/CCl
Product: CB(C)C(S)CCCl
Reaction energy: -37.2 ± 0.6 kcal/mol
Barrier: 9.1 ± 0.6 kcal/mol

Reactant: CBC.S/C=C/CCl
Product: CB[C@H](S)[C@H](C)CCl
Reaction energy: -24.6 ± 0.6 kcal/mol
Barrier: 24.8 ± 0.6 kcal/mol

Reactant: CBC.S/C=C/CCl
Product: C.C/[BH-]=C(/C=[SH+])CCl
Reaction energy: -7.7 ± 0.6 kcal/mol
Barrier: 28.2 ± 0.6 kcal/mol

Reactant: CC(C)/C=C/CCl.FB(F)F
Product: CC(C)[C@H](F)[C@H](CCl)B(F)F
Reaction energy: +18.1 ± 0.8 kcal/mol
Barrier: 34.8 ± 0.8 kcal/mol

Reactant: CC(C)/C=C/CCl.FB(F)F
Product: CC(C)(/C=C/CCl)B(F)F.F
Reaction energy: +33.2 ± 0.8 kcal/mol
Barrier: 65.2 ± 0.8 kcal/mol